Easiest reactions found, calculated (gas phase, no zero-point energy; reactants and products apart; closed-shell steps only)

Start: CC(O)(Cl)CSC1=CC1

| product | reaction energy (kJ/mol) | barrier (kJ/mol) |
|---|---|---|
| CC(=O)CSC1=CC1.Cl | 45 ± 3 | 149 ± 3 |
| C=C(O)CSC1=CC1.Cl | 88 ± 3 | 158 ± 3 |
| CC(=O)C[S+](Cl)[C-]1CC1 | 31 ± 3 | 160 ± 3 |
| C=C(Cl)CSC1=CC1.O | 86 ± 3 | 326 ± 3 |
| CC(=O)Cl.CSC1=CC1 | 37 ± 3 | 374 ± 3 |
| C.O=C(Cl)CSC1=CC1 | 39 ± 3 | 380 ± 3 |

Start: O=C1C=C(S)C(=O)O1.[CH2-][S+](C)C

| product | reaction energy (kJ/mol) | barrier (kJ/mol) |
|---|---|---|
| C[S+](C)CC1C(=O)OC([O-])=C1S | -92 ± 4 | 17 ± 4 |
| C[S+](C)CC(S)(C=C=O)C(=O)[O-] | -63 ± 4 | 19 ± 4 |

Start: C=C(F)Cl.C=CCC(=C)O

| product | reaction energy (kJ/mol) | barrier (kJ/mol) |
|---|---|---|
| C=CCC(=O)CC(C)(F)Cl | -174 ± 3 | 117 ± 3 |
| C=CCC(=O)CCC(F)Cl | -161 ± 3 | 146 ± 3 |
| C=C/C=C(\O)CC(C)(F)Cl | -159 ± 3 | 149 ± 3 |
| C=C/C=C(/O)CCC(F)Cl | -139 ± 3 | 161 ± 3 |
| C=C(O)/C=C\CC(C)(F)Cl | -149 ± 3 | 161 ± 3 |
| C=C(O)/C=C/CCC(F)Cl | -139 ± 3 | 163 ± 3 |
| C=C(O)/C=C\CCC(F)Cl | -126 ± 3 | 165 ± 3 |
| C=CCC(=C)OC(C)(F)Cl | -109 ± 3 | 214 ± 3 |

Start: NCC#C[SiH3].O=NNCCO

| product | reaction energy (kJ/mol) | barrier (kJ/mol) |
|---|---|---|
| NC/C(NCCO)=C(\[SiH3])N=O | -147 ± 3 | 215 ± 3 |
| NCC#C[SiH2]N=O.NCCO | 12 ± 9 | 246 ± 3 |
| OCC/N=N/O.[SiH3]/C=C1/CN1 | 55 ± 3 | 265 ± 3 |

Start: C[SiH2]C(C)C#CSN

| product | reaction energy (kJ/mol) | barrier (kJ/mol) |
|---|---|---|
| CC=C=C=S.C[SiH2]N | -19 ± 2 | 200 ± 2 |
| C[SiH2]C(C)=C=C=S.N | 24 ± 2 | 213 ± 2 |
| C[C@@H]1/C(=C\SN)[Si@H]1C | 10 ± 2 | 240 ± 2 |
| C[SiH2]C(C)C(N)=C=S | -59 ± 2 | 242 ± 9 |
| C[SiH2]C(C)C1=CS1=N | 133 ± 3 | 398 ± 10 |

Start: CSC=S

| product | reaction energy (kJ/mol) | barrier (kJ/mol) |
|---|---|---|
| C=[S+][CH-]S | 169 ± 1 | 193 ± 1 |
| [CH2-][S+]1CS1 | 165 ± 1 | 317 ± 1 |

Start: CN1[S+]2OC12[O-].N[C@@H]1C[C@]1(F)Cl

| product | reaction energy (kJ/mol) | barrier (kJ/mol) |
|---|---|---|
| CN(SN[C@@H]1C[C@]1(F)Cl)C(=O)O | -178 ± 4 | 74 ± 4 |
| CNSOC(=O)[C@H]1[C@@H](N)[C@@]1(F)Cl | -125 ± 4 | 297 ± 4 |

Start: OC1(P)C=CC1.ON1C=COC1

| product | reaction energy (kJ/mol) | barrier (kJ/mol) |
|---|---|---|
| ON1COC[C@@H]1[C@@H]1C=C[C@@]1(O)P | -99 ± 4 | 154 ± 9 |
| ON1COC[C@@H]1[C@H]1C=C[C@]1(O)P | -106 ± 4 | 167 ± 4 |
| O[C@@]1(P)CC[C@H]1ON1C=COC1 | -107 ± 4 | 205 ± 4 |